Easiest reactions found, calculated (electronic energies, gas phase; reactants and products apart; closed-shell steps only; from a machine-learned potential)

# C=C(F)[C@@H]1O[C@H](C)C1=S

| product | barrier (kJ/mol) | reaction energy (kJ/mol) | kind |
|---|---|---|---|
| C=C(F)[C@@H]1O[C@@]12S[C@H]2C | 225 ± 3 | 35 ± 3 |  |
| C=CC(=S)C(O)C(=C)F | 265 ± 3 | -37 ± 3 |  |
| C=C=C1OC(C)C1=S.F | 323 ± 3 | 95 ± 3 | loss of hydrogen fluoride |
| C#C[C@@H]1O[C@H](C)C1=S.F | 329 ± 3 | 123 ± 3 | loss of hydrogen fluoride |
| C=C1O[C@H](C)C(=S)[C@@H]1F | 356 ± 3 | -70 ± 3 |  |

# CC(C)[C@@H](S)[C@@H]1CN1

| product | barrier (kJ/mol) | reaction energy (kJ/mol) | kind |
|---|---|---|---|
| [CH2-]/[NH+]=C/C(S)C(C)C | 204 ± 2 | 89 ± 2 | ring opening |
| CC(C)/C(S)=C/CN | 269 ± 2 | -49 ± 2 |  |
| CCC.S=CC1CN1 | 312 ± 2 | 86 ± 2 |  |

# ClCOc1ccccc1.O=COO

| product | barrier (kJ/mol) | reaction energy (kJ/mol) | kind |
|---|---|---|---|
| ClCO[C@@]12C=CC=C[C@@H]1O2.O=CO | 90 ± 4 | -96 ± 4 |  |
| ClCOC1=C[C@@H]2O[C@@H]2C=C1.O=CO | 106 ± 4 | -86 ± 4 |  |
| OO[C@@H]1O[C@H]2C=C[C@@H]1C(OCCl)=C2 | 231 ± 4 | 151 ± 4 | [4+2] cycloaddition |

# Cl.N#CCCCl

| product | barrier (kJ/mol) | reaction energy (kJ/mol) | kind |
|---|---|---|---|
| N=C(Cl)CCCl | 148 ± 2 | -19 ± 2 | addition |
| CCl.N#CCCl | 416 ± 2 | 51 ± 2 |  |

# COCCCl.F

| product | barrier (kJ/mol) | reaction energy (kJ/mol) | kind |
|---|---|---|---|
| COCCF.Cl | 245 ± 2 | 28 ± 2 |  |
| CO.FCCCl | 269 ± 2 | 19 ± 2 |  |
| CF.OCCCl | 283 ± 2 | 10 ± 2 |  |

# N=C=C/N=C/N.O=C1OC1(O)Br

| product | barrier (kJ/mol) | reaction energy (kJ/mol) | kind |
|---|---|---|---|
| N/C=N/C=C=N[C@@]1(O)O[C@]1(O)Br | 131 ± 4 | -64 ± 4 | addition |

# CC(C)(NO)C1CC1

| product | barrier (kJ/mol) | reaction energy (kJ/mol) | kind |
|---|---|---|---|
| C/N=C(/C)C1CC1.O | 257 ± 9 | -83 ± 2 | loss of water |
| CC(C)=NC1CC1.O | 260 ± 9 | -95 ± 2 | loss of water |
| C=CCC(C)(C)NO | 297 ± 9 | -26 ± 2 |  |
| C=C(C)C1CC1.NO | 300 ± 2 | 91 ± 2 |  |
| CC(C)C1CC1.N=O | 434 ± 3 | 129 ± 9 |  |

# COC(C)(N)C1=CN1

| product | barrier (kJ/mol) | reaction energy (kJ/mol) | kind |
|---|---|---|---|
| COC1(C)[NH2+]/C1=C/[NH-] | 88 ± 2 | -6 ± 2 |  |
| C/C(N)=C1/CN1.C=O | 144 ± 2 | -69 ± 2 | loss of formaldehyde |
| C/C(N)=C1C=N/1.CO | 203 ± 2 | -4 ± 2 | loss of methanol |
| CC(=N)C1=CN1.CO | 218 ± 2 | 56 ± 2 | loss of methanol |
| C=C(N)C1=CN1.CO | 230 ± 2 | 61 ± 2 | loss of methanol |
| COC(C)(N)C1=NC1 | 336 ± 9 | -142 ± 2 | [1,3] hydrogen shift |